Dissociation, calculated reaction energy (gas phase, no zero-point energy; products in contact; closed-shell steps only)

(reaction energy; kcal/mol)
C/C=N\OCOC(C)SS | C/C=N\OC/[O+]=C\C.[S-]S | 60 ± 2
COC([O-])C#N | COC=O.[C-]#N | -4 ± 1
C/C=C(\C)C(CS)N=O | C/C=C(C)/C=N\[O-].C=[SH+] | 49 ± 2
C=C(C)N(C(C)=S)C(C)(N)N | C=C(C)/N=C(\C)[S-].CC(N)=[NH2+] | 8 ± 1
NON1C(O)=NSC1N | NC1N=C(O)N=[S+]1.N[O-] | -3 ± 2